Loss of isocyanic acid, calculated (electronic energies, gas phase; closed-shell steps only; ±0.6 kcal/mol)

barrier in kcal/mol
C[C@@]1(O)O[C@@H](Br)ON1C(N)=O | C[C@]1(O)NO[C@H](Br)O1.N=C=O | 55.0
CCNCC(N)=O | CCNC.N=C=O | 98.4
C/C=N/C(N)(CF)OC=N | CC/N=C(/N)CF.N=C=O | 37.1
CCC(O)SC(N)=O | CCC(O)S.N=C=O | 57.0